Computed reactions, easiest found (gas phase, no zero-point energy; reactants and products apart)

product, barrier, reaction energy (kcal/mol)

**O=C1CN(O)C1=O**
O=C=C(O)CN=O	45.8 ± 0.6	29.5 ± 0.5
C=C=O.O=C=NO	52.5 ± 0.5	16.6 ± 0.5
O=C1C[NH+]([O-])C1=O	58.4 ± 0.6	27.8 ± 0.5
C=NC(=O)O.[C-]#[O+]	59.7 ± 2.1	-49.2 ± 0.5
O=CCN=O.[C-]#[O+]	60.6 ± 0.6	13.9 ± 0.5
O.O=C1C=NC1=O	61.7 ± 0.5	-16.5 ± 0.5
O=CC(=O)CN=O	68.2 ± 2.1	14.5 ± 0.5
**[BH3-]OC1=[NH+]C(=O)C(C#C)=C1**
BOC1C=C(C#C)C(=O)N1	18.2 ± 0.7	-23.0 ± 0.7
[BH3-]/[O+]=C1\C=C(C#C)C(O)=N1	61.9 ± 0.8	22.5 ± 0.7
[BH3-][O+]1C(=N)C1C(=C=O)C#C	77.5 ± 0.8	76.4 ± 0.7
[BH3-]/[O+]=C(\C=C\C#C)N=C=O	109.8 ± 0.8	19.2 ± 0.7
**CC(F)C=C=N.SC1=CC1Br**
C[C@H](F)/C=C(\N)[C@H]1C(=S)[C@H]1Br	19.3 ± 0.8	-39.5 ± 0.8